Isomers by computed energy, eV (gas phase, electronic energies; best shapes found; ±0.03 eV)

CN(CBr)C(=S)CF  0.00
CN(CBr)C1(F)CS1  0.55
C=C(F)SN(C)CBr  0.86
C=C(SF)N(C)CBr  0.94

O=[N+]([O-])c1ccc(C(F)(F)F)cc1  0.00
O=NOc1ccc(C(F)(F)F)cc1  0.01
[O-][N+]1=C2C=CC(C(F)(F)F)=CC2O1  2.41
O=[N+]1C2=CC=C(C(F)(F)F)[C@H]([O-])[C@@H]21  5.55